Calculated reactions (gas phase, no zero-point energy; relative to separate molecules)

product, barrier (kcal/mol)

**C#[N+][O-].CC(=O)NC=O**
CC(=O)NC1OC=NO1	22.4 ± 0.6
CC1(NC=O)OC=NO1	22.8 ± 0.6
CC(=O)O/N=C\OC=N	34.0 ± 0.7
CC(=O)NC=O.[C-]#[N+]O	39.0 ± 0.6

**C=C1/C(=C\N)C[C@H](C)C[C@@H]1C**
CC1=C(C=N)C[C@H](C)C[C@@H]1C	30.1 ± 0.8
C=C(C)CC(=C/N)/C(C)=C\C	71.5 ± 0.8
C=C(CN)C(=C)C(C)/C=C/C	78.2 ± 0.8

**Brc1ccco1.C#N**
Br[C@]12C=C[C@H](N=C1)O2	31.6 ± 0.6
Br[C@]12C=C[C@H](C=N1)O2	32.7 ± 0.6
N#C[C@H]1C=C[C@H](Br)O1	44.8 ± 0.6
N#CC1(Br)C=CCO1	46.1 ± 0.6
O=CC1C=C(Br)C=N1	68.2 ± 2.1

**BC.COCc1ccco1**
CB[C@H]1C=CO[C@@H]1COC	6.4 ± 0.7
CBC1(COC)C=CCO1	25.7 ± 0.7
BC[C@H]1C=C[C@H](COC)O1	42.1 ± 0.7